[R]C=C with vinyl alcohol (addition): computed barriers for 10 substituents R (gas phase, electronic energies; relative to separate molecules; lowest routes found; from a machine-learned potential)

R = cyclobutyl: C=CC1CCC1.C=CO → CC(CC=O)C1CCC1

| R | barrier (kJ/mol) | reaction energy (kJ/mol) |
|---|---|---|
| amino | 93 ± 2 | -125 ± 2 |
| cyclobutyl | 110 ± 2 | -141 ± 2 |
| 4-fluorophenyl | 111 ± 4 | -130 ± 4 |
| H | 114 ± 1 | -146 ± 1 |
| carboxy | 115 ± 1 | -137 ± 1 |
| ethyl | 116 ± 1 | -139 ± 1 |
| methylthio | 118 ± 2 | -132 ± 2 |
| cyanomethyl | 120 ± 2 | -150 ± 2 |
| bromo | 120 ± 2 | -155 ± 2 |
| vinyl | 121 ± 1 | -123 ± 1 |